Calculated barriers (gas phase, electronic energies; relative to separate molecules; closed-shell steps only)

Start: N#C[CH-]c1ccccc1

| product | barrier (kcal/mol) |
|---|---|
| N#CCc1[c-]cccc1 | 64.8 ± 0.7 |
| N#CC1[C-]2C=CC1C=C2 | 101.5 ± 0.7 |
| N#CCc1cc[c-]cc1 | 129.9 ± 0.6 |
| [CH-]=C1C=CC=CC1C#N | 134.1 ± 0.7 |

* * *

Start: O=C1CC(=O)N(CCl)C(=O)N1

| product | barrier (kcal/mol) |
|---|---|
| O=C1CC(O)=NC(=O)N1CCl | 47.2 ± 0.8 |
| O=C1CC(=O)N(CCl)C(O)=N1 | 49.1 ± 0.8 |
| O=c1cc(O)[nH]c(=O)n1CCl | 65.2 ± 0.8 |
| O=c1cc(O)n(CCl)c(=O)[nH]1 | 65.2 ± 0.8 |
| O=C=CC(=O)NC(=O)NCCl | 73.1 ± 0.8 |
| O=C=NC(=O)CC(=O)NCCl | 89.1 ± 0.8 |
| CC(=O)N(CCl)C(=O)N=C=O | 112.8 ± 0.8 |

* * *

Start: C=C=NN=C=O.O=C[SiH]1NN1

| product | barrier (kcal/mol) |
|---|---|
| C=C=[N+](/N=C/[O-])[Si]1(C=O)NN1 | 7.6 ± 0.8 |
| C=C1N=NC(=O)OC1[SiH]1NN1 | 26.0 ± 0.8 |
| C=C=[N+]1N=C([O-])[Si]1(C=O)NN | 31.2 ± 0.8 |

* * *

Start: C[C@H]1N[C@@H]2C[C@@H]2S1

| product | barrier (kcal/mol) |
|---|---|
| C/C=N\[C@@H]1C[C@@H]1S | 41.2 ± 0.5 |
| C/C=N/[C@@H]1C[C@@H]1S | 42.6 ± 0.5 |
| C=CN[C@@H]1C[C@@H]1S | 44.8 ± 0.5 |
| CC1=CSC(C)N1 | 67.7 ± 2.1 |
| C=CS[C@H]1C[C@H]1N | 75.9 ± 0.5 |
| C/C=N/CCC=S | 77.6 ± 0.5 |
| CC1NC2[CH-]C2[SH+]1 | 79.8 ± 0.5 |

* * *

Start: CP[C@H](CF)[C@@H](C)CP

| product | barrier (kcal/mol) |
|---|---|
| C=C(PC)C(C)CP.F | 60.7 ± 0.6 |
| C=C(C)C(CF)PC.P | 71.7 ± 0.6 |
| CC(/C=C/F)CP.CP | 73.2 ± 0.6 |
| C/P=C/C(C)CP.CF | 83.5 ± 0.6 |
| C=P.CCC(CF)PC | 86.7 ± 0.6 |

* * *

Start: C=C(C)C(C)(F)F

| product | barrier (kcal/mol) |
|---|---|
| C=C(C)C(=C)F.F | 62.7 ± 0.5 |
| C/C(F)=C(/C)CF | 69.1 ± 0.5 |
| CC1(C)CC1(F)F | 81.9 ± 0.5 |
| CC1CCC1(F)F | 87.0 ± 2.1 |
| C.C#CC(C)(F)F | 121.4 ± 0.5 |
| C=C=C(C)F.CF | 127.5 ± 0.5 |
| C#CC.CC(F)F | 131.9 ± 0.5 |

* * *

Start: [N-]=[N+]=CCC(O)CC(F)(F)F

| product | barrier (kcal/mol) |
|---|---|
| OC1(CC(F)(F)F)CC=NN1 | 49.0 ± 0.8 |
| OC(CC1N=N1)CC(F)(F)F | 49.3 ± 2.2 |
| N=N/C=C\C(O)CC(F)(F)F | 56.7 ± 0.8 |

* * *

Start: OCBCCCl

| product | barrier (kcal/mol) |
|---|---|
| C=C.OCBCl | 17.6 ± 0.4 |
| B=CO.CCCl | 55.7 ± 0.4 |
| C=CBCO.Cl | 55.7 ± 0.4 |